Addition, calculated (gas phase, no zero-point energy; relative to separate molecules; closed-shell steps only; ±0.7 kcal/mol)

reaction energy, barrier in kcal/mol
C1=CCC=C1.S=C=NCS | S=C(/N=C\S)C1C=CCC1 | -13 | 38
FCCN=C=S.NN | NN/C(S)=N\CCF | -5 | 31
N#CCN=C=S.NO | N#CC/N=C(/S)ON | -4 | 36
Br.CN(C)CN=C=S | CN(C)CNC(=S)Br | -8 | 22
CS.S=C=NCc1ccc(Cl)cc1 | CSC1CC(Cl)=CC=C1CN=C=S | 8 | 55
N#Cc1ccc(CN=C=S)cc1.S | N=C(S)c1ccc(CN=C=S)cc1 | -6 | 49
CP(C)C.NCN=C=S | CP(C)C/C(S)=N\CN | -1 | 77
C=CO.N#CCCN=C=S | N#CCC/N=C(\S)CC=O | -15 | 20
C/N=C(/F)OC.C/N=C(\N)Cl | CNC(F)(OC)N(C)C(=N)Cl | -15 | 30
C=P.S=C=NCBr | CPC(=S)/N=C\Br | -19 | 25